OCc1ccco1 with 6 partners: lowest calculated barriers found (gas phase, electronic energies; reactants and products apart; ±0.03 eV)

- boron trifluoride → F.OCc1cc(B(F)F)co1 (barrier 2.12 eV, reaction energy 1.06 eV)
- nitrone → CN1C[C@@H]2C=CO[C@]2(CO)O1 (barrier 0.82 eV, reaction energy -1.09 eV)
- 1,3-butadiene → OC[C@@]12CC=CC[C@@H]1C=CO2 (barrier 1.18 eV, reaction energy -1.16 eV)
- methanethiol → CSC1(CO)C=CCO1 (barrier 1.59 eV, reaction energy -0.26 eV)
- silane → OCC1([SiH3])C=CCO1 (barrier 1.60 eV, reaction energy -0.31 eV)
- phenol → O=C1C=CC=C[C@@H]1[C@H]1C=C(CO)OC1 (barrier 1.71 eV, reaction energy 0.51 eV)